Computed reactions and barriers (electronic energies, gas phase; products apart; closed-shell steps only; ±3 kJ/mol)

C[Si](C)(C)[N:1]1C=CC=C[CH2:2]1 → C[Si](C)(C)/[N:1]=C/C=C\C=[CH2:2] (ring opening): broken N1–C2; activation energy 141 kJ/mol; energy change 64 kJ/mol

C[Si:3](C)(C)[N:2]1C=CC=[CH:1]C1 → C[Si:3](C)(C)[CH:1]1C=CC=[N:2]C1 ([1,5] shift of a group): broken N2–Si3; formed C1–Si3; activation energy 175 kJ/mol; energy change 57 kJ/mol

C[Si](C)(C)N1C=[CH:1]C=C[CH2:2]1 → C[Si](C)(C)[N+]1=C[CH2:1]C=C[CH-:2]1 (hydrogen shift): broken C2–H3; formed C1–H3; activation energy 199 kJ/mol; energy change 96 kJ/mol

C[Si:3](C)(C)[N:1]1C=CC=C[CH2:2]1 → C[SiH:3](C)C.c1cc[cH:2][n:1]c1 (fragmentation): broken N1–Si3, C2–H4; formed Si3–H4; activation energy 266 kJ/mol; energy change 52 kJ/mol


C=C(C)[C:2](CC)(N=[CH2:1])[CH2:3][CH3:4] → C=C(C)/[C:2](CC)=N\[CH3:1].[CH2:3]=[CH2:4] (loss of ethylene): broken C2–C3, C4–H5; formed C1–H5; activation energy 247 kJ/mol; energy change 89 kJ/mol